Easiest reactions found, calculated (electronic energies, gas phase; products apart; closed-shell steps only; machine-learned potential)

reaction, barrier, reaction energy (kJ/mol)
COC(=O)CC(=S)Br -> Br.COC(=O)C=C=S | 181 ± 2 | 77 ± 2
COC(=O)CC(=S)Br -> COC(=O)/C=C(/S)Br | 235 ± 2 | 21 ± 2
COC(=O)CC(=S)Br -> COC(=O)/C=C(\S)Br | 237 ± 2 | -2 ± 2
COC(=O)CC(=S)Br -> COC1(O)C=C(Br)S1 | 246 ± 3 | 127 ± 2
COC(=O)CC(=S)Br -> CO/C(O)=C/C(=S)Br | 249 ± 3 | 16 ± 2
COC(=O)CC(=S)Br -> CO/C(O)=C\C(=S)Br | 253 ± 3 | 77 ± 2
COC(=O)CC(=S)Br -> C=C(Br)SC(=O)OC | 259 ± 2 | 25 ± 2
FCC(=S)COC(F)(F)F -> FC/C(S)=C\OC(F)(F)F | 238 ± 3 | 0 ± 3
FCC(=S)COC(F)(F)F -> F/C=C(/S)COC(F)(F)F | 240 ± 3 | -2 ± 3
C#CC(=S)COC(F)(F)F -> C#C/C(S)=C\OC(F)(F)F | 232 ± 3 | 2 ± 3
C#CC(=S)COC(F)(F)F -> C#CC1(OC(F)(F)F)CS1 | 275 ± 3 | 16 ± 3
C#CC(=S)COC(F)(F)F -> FC(F)(F)OCC1=CC1=S | 324 ± 3 | 20 ± 3
C#CC(=S)COC(F)(F)F -> C=C=C1SC1OC(F)(F)F | 330 ± 9 | 27 ± 3
C=CCC(=S)c1cccs1 -> C=C/C=C(/S)c1cccs1 | 221 ± 3 | 5 ± 3
C=CCC(=S)c1cccs1 -> C=C/C=C(\S)c1cccs1 | 227 ± 3 | 0 ± 3
C=CCC(=S)c1cccs1 -> C=C/C=C(/[S-])C1=[S+]C=CC1 | 291 ± 3 | 197 ± 9
C=CCC(=S)c1cccs1 -> C=C=C.S=C=C1CC=CS1 | 386 ± 3 | 276 ± 3
CS(=O)C(=S)CS(C)(=O)=O -> C[S+](O)C(=S)C=S(C)(=O)[O-] | 129 ± 3 | 23 ± 3
CS(=O)C(=S)CS(C)(=O)=O -> C=S(=[OH+])=C([S-])CS(C)(=O)=O | 232 ± 3 | 138 ± 3
CS(=O)C(=S)CS(C)(=O)=O -> C[S+](O)[C-]1CS(=O)(=O)CS1 | 260 ± 3 | 33 ± 3
CS(=O)C(=S)CS(C)(=O)=O -> C=S1(=O)CC(S)(S(C)=O)O1 | 271 ± 3 | 222 ± 3
CS(=O)C(=S)CS(C)(=O)=O -> C=S(=O)(O)CC(=S)S(C)=O | 287 ± 3 | 180 ± 3
CC(=S)CC(=O)O -> C=C(C)S.O=C=O | 130 ± 2 | -12 ± 2
CC(=S)CC(=O)O -> C=C1CC(O)(O)S1 | 208 ± 2 | 102 ± 2
CC(=S)CC(=O)O -> C/C(S)=C\C(=O)O | 216 ± 2 | -3 ± 2
CC(=S)CC(=O)O -> C/C(S)=C/C(=O)O | 227 ± 2 | -16 ± 2
CC(=S)CC(=O)O -> C=C(S)CC(=O)O | 253 ± 2 | 14 ± 2
CC(=S)CC(=O)O -> CC(=S)C=C(O)O | 264 ± 2 | 14 ± 2
CC(=S)CC(=O)O -> CC1=CC(O)(O)S1 | 265 ± 2 | 114 ± 2
CC(=S)CC(=O)O -> CC(=S)C=C=O.O | 298 ± 2 | 118 ± 2
CC(=O)CC(=S)C[Si](C)(C)C -> CC(=O)/C=C(\S)C[Si](C)(C)C | 222 ± 3 | -5 ± 3
CC(=O)CC(=S)C[Si](C)(C)C -> C=C1CC(S)(C[Si](C)(C)C)O1 | 228 ± 3 | 105 ± 3
CC(=O)CC(=S)C[Si](C)(C)C -> CC(=O)C/C(S)=C/[Si](C)(C)C | 230 ± 3 | 23 ± 3
CC(=O)CC(=S)C[Si](C)(C)C -> C=C(S)C[Si](C)(C)C.C=C=O | 237 ± 3 | 145 ± 3
CC(=O)CC(=S)C[Si](C)(C)C -> C=C(C)O.C[Si](C)(C)C=C=S | 237 ± 3 | 140 ± 3
CC(=O)CC(=S)C[Si](C)(C)C -> CC1(O)C=C(C[Si](C)(C)C)S1 | 240 ± 3 | 60 ± 3
CC(=O)CC(=S)C[Si](C)(C)C -> CC1(C)CC(=S)C[Si](C)(C)O1 | 271 ± 3 | -129 ± 3
CC(=O)CC(=S)C[Si](C)(C)C -> C=C(O)CC(=S)C[Si](C)(C)C | 303 ± 3 | 45 ± 3
CC(=O)CC(=S)C[Si](C)(C)C -> CC1O[S+]2[C-](C[Si](C)(C)C)C12 | 341 ± 3 | 285 ± 3
CC(=O)CC(=S)C[Si](C)(C)C -> CC1C/C(=C\[Si](C)(C)C)SO1 | 355 ± 9 | 75 ± 3
CC(=O)CCC(=S)NC(C)=O -> CC(=O)NC1=CCC(C)(O)S1 | 155 ± 3 | 18 ± 3
CC(=O)CCC(=S)NC(C)=O -> CC(=O)CC/C(S)=N\C(C)=O | 163 ± 3 | 55 ± 3
CC(=O)CCC(=S)NC(C)=O -> C=C1CCC(S)(NC(C)=O)O1 | 199 ± 3 | 59 ± 3
CC(=O)CCC(=S)NC(C)=O -> CC1=NC(=S)CCC(C)(O)O1 | 200 ± 3 | 66 ± 3
CC(=O)CCC(=S)NC(C)=O -> CC(=O)CCC(=S)/N=C(\C)O | 201 ± 3 | 55 ± 3
CC(=O)CCC(=S)NC(C)=O -> C.CC(=O)N1C(=O)CCC1=S | 368 ± 3 | 20 ± 3
CC(=O)CCC(=S)NC(C)=O -> C.CC(=O)CCC(=S)N=C=O | 375 ± 3 | 86 ± 3
CS(=O)CC=S -> C=CS.C=S=O | 131 ± 2 | 72 ± 2
CS(=O)CC=S -> C[S+](O)/C=C/[S-] | 175 ± 2 | 57 ± 2
CS(=O)CC=S -> [CH2-][S+](O)CC=S | 215 ± 2 | 118 ± 2
CS(=O)CC=S -> CS(=O)C1CS1 | 215 ± 2 | -7 ± 2
CS(=O)CC=S -> CSCSC=O | 216 ± 2 | -115 ± 2
CS(=O)CC=S -> [CH2-][S+]1CC(S)O1 | 225 ± 2 | 109 ± 2
CS(=O)CC=S -> CS(=O)/C=C\S | 237 ± 2 | 2 ± 2
CS(=O)CC=S -> [CH2-][S+]1CCSO1 | 294 ± 2 | 104 ± 2
CC(=S)S(C)(=O)=O -> C=C(S)S(C)(=O)=O | 201 ± 2 | 7 ± 2
CC(=S)S(C)(=O)=O -> C=S1(=O)OC1(C)S | 260 ± 2 | 248 ± 2
CC(=S)S(C)(=O)=O -> C=S(=O)(O)C(C)=S | 270 ± 2 | 198 ± 2
CC(=S)S(C)(=O)=O -> COS(C)(=O)=C=S | 412 ± 2 | 286 ± 2
C[Si](C)(C)CC=S -> C=CS[Si](C)(C)C | 133 ± 2 | -46 ± 2
C[Si](C)(C)CC=S -> C[Si](C)(C)/C=C\S | 228 ± 2 | 18 ± 2
C[Si](C)(C)CC=S -> C=C=S.C[SiH](C)C | 233 ± 2 | 150 ± 2
C[Si](C)(C)CC=S -> C=CS.C=[Si](C)C | 237 ± 2 | 244 ± 2
C[Si](C)(C)CC=S -> CC1C[Si](C)(C)S1 | 268 ± 2 | -73 ± 2
C[Si](C)(C)CC=S -> C[Si]1(C)CC(S)C1 | 309 ± 2 | 32 ± 2
Cc1ccc(CC(=S)C=O)cc1 -> Cc1ccc(/C=C2/SC2O)cc1 | 205 ± 4 | 50 ± 4
Cc1ccc(CC(=S)C=O)cc1 -> CC1=C[C@@H]2SC(C=O)=C[C@@H]2C=C1 | 261 ± 9 | 70 ± 4
Cc1ccc(CC(=S)C=O)cc1 -> CC1=CC=C2CC3=CO[C@@H]2[C@@H]1S3 | 400 ± 4 | 313 ± 4
Cc1ccc(CC(=S)C=O)cc1 -> CC12C=CC(=CC1)CC(=C=O)S2 | 424 ± 4 | 232 ± 4